Isomers, calculated energies in eV (gas phase, no zero-point energy; best shapes found; machine-learned potential, ±0.03 eV)

isomer,energy
CC(/C=C/O)C(=C=S)CN,0.00
C[C@@H]1[C@H]2[C@H](O)C(=S)[C@]21CN,0.18
C/C=C/C(O)SC#CCN,0.73

isomer,energy
C=C(C)C(=N)SCC,0.00
C=C(C)C(=N)CCS,0.06
C=C(C)C1(N)CCS1,0.23
CC(C)=C(N)CC=S,0.26
C=C(C)/C(N)=C\CS,0.28

isomer,energy
O=C1CC(Cl)CC(=O)N1,0.00
O=C1CC(CCl)C(=O)N1,0.03
O=C1CCC(Cl)C(=O)N1,0.11
O=C1N=C(O)CC1CCl,0.72
O=C1CC(CCl)C(O)=N1,0.77
O=C=NC(=O)CCCCl,0.81
CC(CCl)C(=O)N=C=O,0.84
N=C1CC(CCl)C(=O)O1,0.85
O=C1CC(CCl)=C(O)N1,1.05
O=C1NC(O)=CC1CCl,1.09
NC(=O)C(C=C=O)CCl,1.48
NC(=O)CC(=C=O)CCl,1.52

isomer,energy
C=C/C(=N\C=N)NCC,0.00
C=C=C(/N=C\N)NCC,0.91
C#C/C(=N\CN)NCC,1.09
CCN1C(C)=C1/N=C\N,2.05